Calculated relative energies of isomers, kJ/mol (gas phase, no zero-point energy; best shapes found)

CC1=CC(C=O)CS1  0
CC(=S)/C=C(\C)C=O  47 ± 2
C=C(C=O)CC(C)=S  57 ± 2
CC(=S)[C@H]1C[C@@H]1C=O  73 ± 2
C=C1SC[C@H]2[C@@H](O)[C@@H]12  76 ± 2
C=C1SC[C@H]2[C@H](O)[C@@H]12  76 ± 2
CC1=C/C(=C/[O-])C[SH+]1  189 ± 2
CC1=[S+]C/C(=C\[O-])C1  216 ± 9
CC1=[S+]C/C(=C/[O-])C1  218 ± 9

C[C@@H]1NN[C@H](C=S)S1  0
C[C@H]1S[C@@H]2NN1[C@@H]2S  59 ± 2
C[C@@H](S)N1N=C[C@H]1S  61 ± 2
[CH]NN(C=S)C(C)S  171 ± 2
C[C@H]1[S+]=C[C@@H](S)N1[NH-]  171 ± 9

O=C1C=C(F)[C@H]2C[C@@H]12  0
O=C=C1CCC=C1F  16 ± 2
O=C=C=C(F)C1CC1  128 ± 2
O=C=C=C=CCCF  155 ± 2
OC#C[C@]1(F)[C@H]2C[C@H]21  306 ± 2

C=C1CSC(C)C1=O  0
C=CC1(O)SCC1=C  123 ± 2
C=COC1=C(C)CS1  156 ± 2
C=C1CS[C@]12O[C@@H]2C  165 ± 2

COC1=C(C)SCC1C  0
COC(C(C)=S)=C(C)C  61 ± 3
C=C(C)C(OC)C(C)=S  70 ± 3
C=C=C(OC)C(C)CS  133 ± 3
COC1=C(C)[SH+]C[C-]1C  243 ± 3

SCC1=NCC=CC1  0
SC[C@]12C[C@H]1CC=N2  38 ± 2
C1CC2CC(=N1)CS2  39 ± 2
SC[C@H]1C=C[C@@H]2CN12  93 ± 2
SC[C@H]1C=C[C@H]2CN21  101 ± 2